Retro-[2+1] cycloaddition, calculated (electronic energies, gas phase; products apart)

barrier, reaction energy in kJ/mol
- CNC[Si]1(C)CC1=O → C=[Si](C)CNC.[C-]#[O+]: 47 ± 2, -7 ± 2
- N[C@]1(S)C(=O)[C@H]1F → N/C(S)=C/F.[C-]#[O+]: 85 ± 2, -111 ± 2
- NC(=O)C#C/N=C1/CO1 → C=O.[C-]#[N+]C#CC(N)=O: 161 ± 3, 49 ± 3
- FC#CCC1=NC1S → N#CCC#CF.[CH]S: 165 ± 2, 161 ± 2
- O=C1C2NP12 → C1=PN1.[C-]#[O+]: 204 ± 8, 66 ± 2